[R]C1CS1 with hydroxyborane: calculated barriers for 12 substituents R (gas phase, no zero-point energy; relative to separate molecules; lowest routes found)

R = chloro: BO.ClC1CS1 → CC(Cl)SBO

barrier, reaction energy (kJ/mol)
H: 171 ± 2, -206 ± 1
fluoro: 171 ± 2, -220 ± 2
ethynyl: 174 ± 2, -200 ± 2
chloro: 177 ± 2, -216 ± 2
fluoromethyl: 179 ± 2, -198 ± 2
tert-butyl: 182 ± 3, -192 ± 3
oxiranyl: 189 ± 2, -200 ± 2
4-aminophenyl: 190 ± 4, -203 ± 4
trifluoromethyl: 190 ± 3, -206 ± 3
hydroxy: 191 ± 2, -210 ± 2
hydroxymethyl: 201 ± 2, -193 ± 2
cyano: 210 ± 3, -203 ± 2